Computed reactions, easiest found (gas phase, electronic energies; reactants and products apart; closed-shell steps only)

N#CN(C#CCO)C(=O)O
- N#CN=C=CCO.O=C=O: barrier 36.3 ± 0.7 kcal/mol   energy change -20.6 ± 0.7 kcal/mol
- N=C=NC#CCO.O=C=O: barrier 39.6 ± 0.7 kcal/mol   energy change -7.3 ± 0.7 kcal/mol
- N#CNC#CCO.O=C=O: barrier 46.8 ± 0.7 kcal/mol   energy change -6.1 ± 0.7 kcal/mol
- N#CN(/C=C1\CO1)C(=O)O: barrier 77.6 ± 0.9 kcal/mol   energy change -2.5 ± 0.7 kcal/mol
- C#CN(C#N)C(=O)O.C=O: barrier 80.7 ± 0.7 kcal/mol   energy change 20.7 ± 0.7 kcal/mol


C=C/N=C(C)/C(C)=C(\C)F
- C=CN1CC(F)C(C)=C1C: barrier 75.9 ± 0.7 kcal/mol   energy change -12.7 ± 0.7 kcal/mol
- C.C=CN=C=C(C)C(=C)F: barrier 88.9 ± 0.7 kcal/mol   energy change 29.6 ± 0.7 kcal/mol


C[C@]1(Cl)CCC[C@@H]1C(=O)Cl
- CC1=C(C(=O)Cl)CCC1.Cl: barrier 49.1 ± 0.7 kcal/mol   energy change 13.8 ± 0.7 kcal/mol
- C=C1CCCC1C(=O)Cl.Cl: barrier 51.4 ± 0.7 kcal/mol   energy change 20.1 ± 0.7 kcal/mol
- CC1=CCCC1C(=O)Cl.Cl: barrier 54.9 ± 0.7 kcal/mol   energy change 16.0 ± 0.7 kcal/mol
- C/C(Cl)=C/CC/C=C(\O)Cl: barrier 73.0 ± 0.7 kcal/mol   energy change 34.4 ± 0.7 kcal/mol
- CC1(Cl)CCC/C1=C(/O)Cl: barrier 76.3 ± 0.7 kcal/mol   energy change 15.4 ± 0.7 kcal/mol


C=CC(=C)ON.C=NCN(C)C
- C=C(ON)C(C)C/N=C/N(C)C: barrier 27.9 ± 0.9 kcal/mol   energy change -37.1 ± 0.8 kcal/mol


CON(C)/C(CO)=N/O
- C/N=C(/CO)NO.C=O: barrier 36.7 ± 0.8 kcal/mol   energy change -13.4 ± 0.7 kcal/mol
- C=C(N=O)N(C)OC.O: barrier 57.1 ± 0.6 kcal/mol   energy change 28.2 ± 0.6 kcal/mol


C=C1[C@H](F)CC[C@]1(C)/C=C\N
- C=CC(F)CC/C(C)=C\C=N: barrier 60.7 ± 0.8 kcal/mol   energy change 14.5 ± 0.8 kcal/mol
- CC1(C)/C(=C\C=N)CCC1F: barrier 72.9 ± 0.8 kcal/mol   energy change -3.9 ± 0.8 kcal/mol
- C=C1[C@H](F)CC[C@]1(C)CC=N: barrier 78.6 ± 0.8 kcal/mol   energy change 0.7 ± 0.8 kcal/mol
- C=CC(F)/C(C)=C(C)/C=C\N: barrier 83.1 ± 2.1 kcal/mol   energy change 16.7 ± 0.8 kcal/mol


C=C(C)N(C)C.CPC(=O)CF
- CP/C(=C\F)OC(C)(C)N(C)C: barrier 29.0 ± 0.8 kcal/mol   energy change -1.9 ± 0.9 kcal/mol
- CPC(=O)CC(C)(CF)N(C)C: barrier 59.8 ± 0.8 kcal/mol   energy change -18.4 ± 0.8 kcal/mol


C=C1[C@H]2[C@H](CC)[C@]12Cl
- C/C=C\C1(Cl)C=C1C: barrier 48.5 ± 0.6 kcal/mol   energy change -7.8 ± 0.6 kcal/mol
- C/C=C/C1(Cl)C=C1C: barrier 48.6 ± 0.6 kcal/mol   energy change -10.2 ± 0.6 kcal/mol


CC/C(=C\PNO)OC
- CC/C(=C\[PH](=N)O)OC: barrier 44.9 ± 2.1 kcal/mol   energy change -57.7 ± 0.6 kcal/mol
- CCC(C=[PH]=[NH+][O-])OC: barrier 47.8 ± 0.6 kcal/mol   energy change 43.6 ± 2.1 kcal/mol
- CC/C(=C\[PH2]1NO1)OC: barrier 52.1 ± 0.7 kcal/mol   energy change 17.9 ± 0.6 kcal/mol
- CC/C(=C\P=N)OC.O: barrier 52.6 ± 0.6 kcal/mol   energy change -32.7 ± 0.6 kcal/mol
- CC/C(=C\NPO)OC: barrier 55.3 ± 0.6 kcal/mol   energy change -51.6 ± 0.6 kcal/mol
- CC[C@H](OC)[C@@H]1PN1O: barrier 74.7 ± 0.6 kcal/mol   energy change 11.1 ± 0.6 kcal/mol


C/C=N\NC(C)(C)O
- C/C=[NH+]\[NH-].CC(C)=O: barrier 32.8 ± 0.6 kcal/mol   energy change 33.4 ± 0.6 kcal/mol
- C/C=N\N=C(C)C.O: barrier 55.3 ± 0.6 kcal/mol   energy change 10.2 ± 0.6 kcal/mol
- CC(C)=O.CCN=N: barrier 55.5 ± 0.6 kcal/mol   energy change 18.2 ± 0.6 kcal/mol
- C=C(C)O.CCN=N: barrier 63.2 ± 0.6 kcal/mol   energy change 29.3 ± 0.6 kcal/mol
- C[C]NNC(C)(C)O: barrier 80.6 ± 0.6 kcal/mol   energy change 42.5 ± 0.6 kcal/mol


CC1=C(N)S1.O=C(F)C(=O)F
- C/C(F)=C(\N)SC(=O)C(=O)F: barrier 28.5 ± 0.8 kcal/mol   energy change -43.5 ± 0.8 kcal/mol
- CC1=C(NC(O)(F)C(=O)F)S1: barrier 33.6 ± 0.9 kcal/mol   energy change -10.7 ± 0.8 kcal/mol


C=COC(=S)Cl.C[C@]1(P)N[C@@H]1N
- C[C@]1(PCCOC(=S)Cl)N[C@@H]1N: barrier 52.8 ± 0.9 kcal/mol   energy change -28.0 ± 0.8 kcal/mol